Computed reactant, transition state and product (electronic energies, gas phase; ±0.6 kcal/mol)

CO[C@@H]1NCO[C@H]1F → CO.FC1C=NCO1 (loss of methanol)

Reactant (Å):
C -0.7 2.1 1.0
O -1.0 1.0 0.1
C 0.1 0.3 -0.3
N -0.3 -0.5 -1.4
C 0.2 -1.9 -1.2
O 0.2 -2.0 0.3
C 0.6 -0.8 0.7
F 2.0 -0.7 0.8
H -1.6 2.6 1.2
H 0.0 2.8 0.4
H -0.2 1.8 1.9
H 0.9 0.9 -0.6
H -1.3 -0.6 -1.4
H -0.4 -2.7 -1.6
H 1.2 -2.0 -1.5
H 0.2 -0.6 1.7

Transition state (Å), 55 kcal/mol above it:
C -1.2 2.1 0.4
O -1.0 0.7 0.3
C 0.6 0.1 -0.1
N 0.2 -0.4 -1.2
C 0.2 -1.8 -1.0
O 0.4 -2.1 0.4
C 1.0 -0.9 0.9
F 2.3 -1.1 0.9
H -2.3 2.3 0.3
H -0.7 2.6 -0.4
H -0.9 2.4 1.4
H 1.1 1.1 -0.0
H -0.9 0.2 -0.8
H -0.7 -2.3 -1.3
H 1.0 -2.3 -1.5
H 0.6 -0.8 2.0

Product (Å), at 9 kcal/mol:
C -1.8 2.2 1.0
O -1.3 0.9 0.7
C 1.2 -0.0 -0.6
N 0.8 -0.6 -1.7
C 0.6 -2.0 -1.3
O 0.7 -2.1 0.1
C 1.2 -1.0 0.6
F 2.6 -1.2 0.9
H -2.9 2.3 0.8
H -1.3 2.9 0.3
H -1.6 2.4 2.0
H 1.5 1.0 -0.6
H -1.6 0.6 -0.2
H -0.4 -2.3 -1.6
H 1.3 -2.7 -1.8
H 0.7 -0.7 1.5

Bond lengths, start to saddle to product (Å; atoms in order): O2-C3 1.40, 1.74, 2.99; N4-H13 1.01, 1.37, 3.11; O2-H13 2.21, 1.20, 0.96